Calculated reactions, lowest barriers found (gas phase, no zero-point energy; relative to separate molecules; products apart, ions in contact)

# CCO/C(=C/Cl)OC
  C=C.COC(=O)CCl   Ea = 1.63 ± 0.02 eV, ΔE -0.37 ± 0.02 eV  (loss of ethylene)
  CCC(Cl)C(=O)OC   Ea = 2.73 ± 0.09 eV, ΔE -1.65 ± 0.02 eV  ([1,3] shift of a group)
  C=C.CO/C(O)=C\Cl   Ea = 2.99 ± 0.02 eV, ΔE 0.83 ± 0.02 eV  (loss of ethylene)
  CCOC.O=C=CCl   Ea = 3.07 ± 0.02 eV, ΔE 0.80 ± 0.02 eV

* * *

# C1=CB2CC2C1.O=NO
  C=CC/C=C\B(O)N=O   Ea = 1.34 ± 0.03 eV, ΔE -3.44 ± 0.09 eV
  O=NO[C@@H]1CB2C[C@@H]2C1   Ea = 1.69 ± 0.03 eV, ΔE -0.66 ± 0.03 eV  (addition)
  O=NO[C@@H]1CC[C@@H]2CB21   Ea = 1.82 ± 0.03 eV, ΔE -0.53 ± 0.03 eV  (addition)

* * *

# OC1(F)OCCS1
  F.O=C1OCCS1   Ea = 1.28 ± 0.02 eV, ΔE -0.25 ± 0.02 eV  (loss of hydrogen fluoride)
  O=C(F)SCCO   Ea = 1.86 ± 0.02 eV, ΔE -0.19 ± 0.02 eV
  O=C(F)OCCS   Ea = 1.96 ± 0.02 eV, ΔE -0.30 ± 0.02 eV
  C=CS.O=C(O)F   Ea = 2.84 ± 0.02 eV, ΔE 0.38 ± 0.02 eV
  O=C(O)SCCF   Ea = 3.35 ± 0.02 eV, ΔE -0.38 ± 0.02 eV
  C=CSC(O)(O)F   Ea = 3.35 ± 0.02 eV, ΔE 0.46 ± 0.02 eV
  C1CO1.OC(F)=S   Ea = 3.77 ± 0.02 eV, ΔE 1.89 ± 0.02 eV

* * *

# O=C(Cl)C1BO1.[SiH3]CC(=S)Cl
  O[C@@](Cl)(S/C(Cl)=C\[SiH3])[C@@H]1BO1   Ea = 1.21 ± 0.03 eV, ΔE 0.16 ± 0.03 eV  (addition)
  [SiH3]CC(S)(Cl)O/C(Cl)=C1/BO1   Ea = 2.11 ± 0.03 eV, ΔE 0.91 ± 0.03 eV  (addition)
  [SiH3]/C=C(/Cl)SO[C@@H](Cl)[C@H]1BO1   Ea = 2.27 ± 0.03 eV, ΔE 0.79 ± 0.03 eV  (addition)
  [SiH3]CC(Cl)SO/C(Cl)=C1/BO1   Ea = 2.43 ± 0.03 eV, ΔE 1.34 ± 0.03 eV  (addition)

* * *

# C/C(C#CCN)=N\C1(Br)CC1
  Br.C=C(C#CCN)N=C1CC1   Ea = 1.86 ± 0.03 eV, ΔE 1.22 ± 0.03 eV  (loss of hydrogen bromide)
  C=C(C#CCN)/N=C(\Br)CC   Ea = 2.37 ± 0.03 eV, ΔE -0.65 ± 0.03 eV
  CC(/C=C1\CN1)=N\C1(Br)CC1   Ea = 4.06 ± 0.04 eV, ΔE 0.13 ± 0.03 eV

* * *

# C=CCC[Si-]=[NH2+].O=C1NCOS1
  C=CCCC(=O)SOC/[NH+]=[Si-]\N   Ea = 1.48 ± 0.04 eV, ΔE -1.52 ± 0.04 eV
  C=CCC[Si-](N)[N+]1=C(O)SOC1   Ea = 2.09 ± 0.04 eV, ΔE -0.34 ± 0.04 eV  (addition)

* * *

# Cc1nc[nH]c1N.O=C=CC=S
  CC1=NC(C(=O)/C=C/[S-])NC1=[NH2+]   Ea = 0.41 ± 0.04 eV, ΔE 0.13 ± 0.04 eV  (addition)
  C=C1N=CNC1=[NH2+].O=C/C=C/[S-]   Ea = 1.45 ± 0.04 eV, ΔE 0.34 ± 0.04 eV  (hydrogen transfer between molecules)
  CC1(O/C=C/C=S)N=CNC1=N   Ea = 1.72 ± 0.04 eV, ΔE -0.12 ± 0.04 eV  (addition)
  Cc1ncn(C(=O)CC=S)c1N   Ea = 2.15 ± 0.04 eV, ΔE -1.05 ± 0.04 eV  (addition)

* * *

# C=C1C(=C=O)OCOCC1C
  CC1COCOC2=C1CC2=O   Ea = 1.14 ± 0.02 eV, ΔE -0.60 ± 0.02 eV  (ring closure (ring of 4))
  CC(=C=C=O)C(C)COC=O   Ea = 2.80 ± 0.02 eV, ΔE -0.54 ± 0.02 eV
  C=C(C)C(=C)C(=C=O)OCO   Ea = 3.12 ± 0.02 eV, ΔE 0.47 ± 0.02 eV